Lowest calculated barriers found (electronic energies, gas phase; products apart; closed-shell steps only; from a machine-learned potential)

reaction, reaction energy, barrier (kJ/mol)
NC1CC=C1O >> C=C/C(O)=C/N  -50 ± 2  115 ± 2
NC1CC=C1O >> C=C/C(O)=C\N  -30 ± 2  174 ± 2
NC1CC=C1O >> NCCC=C=O  -44 ± 2  310 ± 2
NC1CC=C1O >> C/C=C(/O)C=N  -51 ± 2  378 ± 2
CCC(C)[SiH2]O >> CCC(C)[SiH]=O.[H][H]  188 ± 2  272 ± 2
CCC(C)[SiH2]O >> CCCC.O=[SiH2]  177 ± 2  294 ± 2
CCC(C)[SiH2]O >> C.C/C=C\[SiH2]O  75 ± 2  374 ± 9
CCC(C)[SiH2]O >> CC[SiH](O)CC  -42 ± 2  417 ± 9